Computed reactions, easiest found (gas phase, no zero-point energy; products apart; machine-learned potential)

{
 "reactant": "CSC1(C)CC(=O)PN(O)C1",
 "reactions_kj_mol": [
  {
   "product": "CSC1(C)CN=PC(=O)C1.O",
   "reaction_energy": -107,
   "barrier": 187,
   "error": 3,
   "type": "loss of water"
  },
  {
   "product": "CSC1(C)CN=[PH](O)C(=O)C1",
   "reaction_energy": -204,
   "barrier": 204,
   "error": 9,
   "type": "[1,2] shift of a group"
  }
 ]
}